Computed reactions and barriers (gas phase, electronic energies; products apart, ions in contact; closed-shell steps only)

reactant: C=N[C:1](OC)([NH2:2])[O:3]CCC
product: C=N[C:1](OC)=[NH:2].CCC[OH:3]
bonds: broken C1–O3, N2–H4; formed O3–H4
barrier: 2.01 ± 0.03 eV
reaction energy: 0.45 ± 0.03 eV

reactant: C=N[C:1](OCCC)([NH2:2])[O:3]C
product: C=N[C:1](OCCC)=[NH:2].C[OH:3]
bonds: broken C1–O3, N2–H4; formed O3–H4
barrier: 2.26 ± 0.03 eV
reaction energy: 0.45 ± 0.03 eV

reactant: C=[N:1][C:2](OC)(OCCC)[NH2:3]
product: C=[NH:1].CCCO[C:2](OC)=[NH:3]
bonds: broken N1–C2, N3–H4; formed N1–H4
barrier: 2.44 ± 0.03 eV
reaction energy: 0.40 ± 0.03 eV

reactant: C=N[C:1](N)([O:2]C)[O:3][CH2:4]CC
product: C=N[C:1](N)=[O:3].CC[CH2:4][O:2]C
bonds: broken C1–O2, O3–C4; formed O2–C4
barrier: 3.02 ± 0.03 eV
reaction energy: -0.26 ± 0.03 eV

reactant: COC(N)(OC[CH2:3]C)[N:2]=[CH2:1]
product: CO[C@]1(N)OC[C@H:3](C)[CH2:1][NH:2]1
bonds: broken C3–H4; formed C1–C3, N2–H4
barrier: 4.00 ± 0.03 eV
reaction energy: -0.93 ± 0.03 eV

reactant: CC[CH2:3]OC(N)(OC)[N:2]=[CH2:1]
product: CC[C@@H:3]1O[C@@](N)(OC)[NH:2][CH2:1]1
bonds: broken C3–H4; formed C1–C3, N2–H4
barrier: 4.05 ± 0.03 eV
reaction energy: -0.87 ± 0.03 eV

reactant: CC(=[O:1])[C@H:2]1[C@H](C)[C:3]1(C)[CH3:4]
product: C/C([OH:1])=[CH:2]/C(C)[C:3](C)=[CH2:4]
bonds: broken C2–C3, C4–H5; formed O1–H5
barrier: 1.57 ± 0.02 eV
reaction energy: 0.27 ± 0.02 eV

reactant: C[C@H]1[C@H](C([CH3:1])=[O:2])C1(C)C
product: C[C@H]1[C@H](C(=[CH2:1])[OH:2])C1(C)C
bonds: broken C1–H3; formed O2–H3
barrier: 2.91 ± 0.02 eV
reaction energy: 0.62 ± 0.02 eV

reactant: CC(=O)[C@@H:1]1C(C)(C)[C@H:2]1[CH3:3]
product: CC(=O)[CH2:1]C(C)(C)[CH:2]=[CH2:3]
bonds: broken C1–C2, C3–H4; formed C1–H4
barrier: 3.56 ± 0.02 eV
reaction energy: 0.00 ± 0.02 eV

reactant: C[C@H]1[C@H]([C:1](C)=[O:2])C1(C)[CH3:3]
product: C[C@H]1[C@H]2[C@]1(C)[CH2:3][C@@:1]2(C)[OH:2]
bonds: broken C3–H4; formed C1–C3, O2–H4
barrier: 4.04 ± 0.09 eV
reaction energy: 0.84 ± 0.02 eV

reactant: O[C@H](F)[C@:1]1([Cl:2])SC[CH2:3]1
product: OC(F)[C:1]1=[CH:3]CS1.[ClH:2]
bonds: broken C1–Cl2, C3–H4; formed Cl2–H4
barrier: 1.69 ± 0.03 eV
reaction energy: 0.94 ± 0.02 eV

reactant: Cl[C@]1([C@H:2]([OH:1])[F:3])CCS1
product: ClC1([CH:2]=[O:1])CCS1.[FH:3]
bonds: broken O1–H4, C2–F3; formed F3–H4
barrier: 2.11 ± 0.02 eV
reaction energy: 0.49 ± 0.02 eV

reactant: O[C@H:1]([F:2])[C@@:3]1(Cl)CC[S:4]1
product: O[C@@H:1]1[C@@:3](Cl)([F:2])CC[S:4]1
bonds: broken C1–F2, C3–S4; formed C1–S4, F2–C3
barrier: 2.67 ± 0.02 eV
reaction energy: -0.40 ± 0.03 eV

reactant: F[C@@H:2]([OH:1])[C@@:3]1(Cl)CC[S:4]1
product: F[C@H:2]1[C@@:3](Cl)([OH:1])CC[S:4]1
bonds: broken O1–C2, C3–S4; formed O1–C3, C2–S4
barrier: 3.59 ± 0.02 eV
reaction energy: -0.48 ± 0.02 eV

reactant: CC[C:1](NC)([NH2:2])[NH:3]CN
product: CC[C:1](NC)=[NH:2].NC[NH2:3]
bonds: broken C1–N3, N2–H4; formed N3–H4
barrier: 2.31 ± 0.03 eV
reaction energy: 0.23 ± 0.03 eV

reactant: CC[C:1](NC)([NH2:2])[NH:3]CN
product: CC/[C:1](NC)=[N:3]/CN.[NH3:2]
bonds: broken C1–N2, N3–H4; formed N2–H4
barrier: 2.39 ± 0.03 eV
reaction energy: 0.32 ± 0.03 eV

reactant: CC[C:1](NCN)([NH2:2])[NH:3]C
product: CC[C:1](NCN)=[NH:2].C[NH2:3]
bonds: broken C1–N3, N2–H4; formed N3–H4
barrier: 2.43 ± 0.03 eV
reaction energy: 0.24 ± 0.03 eV

reactant: CCC(N)(NC)[NH:1][CH2:2][NH2:3]
product: CCC(N)(NC)[NH2:1].[CH2:2]=[NH:3]
bonds: broken N1–C2, N3–H4; formed N1–H4
barrier: 2.45 ± 0.03 eV
reaction energy: 0.78 ± 0.03 eV

reactant: CC[C:1](NCN)([NH2:2])[NH:3]C
product: CC/[C:1](NCN)=[N:3]\C.[NH3:2]
bonds: broken C1–N2, N3–H4; formed N2–H4
barrier: 2.57 ± 0.03 eV
reaction energy: 0.13 ± 0.03 eV

reactant: NC[C@@H]1OC[C@H:2]([SH:3])[CH2:1]1
product: NCC(OC[CH:2]=[S:3])[CH3:1]
bonds: broken C1–C2, S3–H4; formed C1–H4
barrier: 3.26 ± 0.02 eV
reaction energy: 0.88 ± 0.02 eV

reactant: CC(N)(Cc1occ[cH:2]1)[O-:1]
product: CC(N)(Cc1occ[c-:2]1)[OH:1]
bonds: broken C2–H3; formed O1–H3
barrier: 0.72 ± 0.03 eV
reaction energy: 0.61 ± 0.03 eV

reactant: C[C:2](N)([O-])[CH2:1]c1ccco1
product: C[C:2](N)=O.c1coc([CH2-:1])c1
bonds: broken C1–C2
barrier: 0.79 ± 0.03 eV
reaction energy: 0.03 ± 0.03 eV

reactant: CC(N)([CH2:1]c1ccco1)[O-:2]
product: CC(N)([CH-:1]c1ccco1)[OH:2]
bonds: broken C1–H3; formed O2–H3
barrier: 1.55 ± 0.03 eV
reaction energy: 0.50 ± 0.03 eV

reactant: NC(Cc1ccco1)([O-:1])[CH3:2]
product: NC(Cc1ccco1)([OH:1])[CH2-:2]
bonds: broken C2–H3; formed O1–H3
barrier: 1.90 ± 0.03 eV
reaction energy: 1.31 ± 0.03 eV

reactant: CC(N)(Cc1cc[cH:2]o1)[O-:1]
product: C[C@@]1(N)CC2=C[CH-][C@H:2](O2)[O:1]1
bonds: formed O1–C2
barrier: 2.34 ± 0.03 eV
reaction energy: 1.97 ± 0.03 eV

reactant: F[CH:2](CC[O-:1])[Cl:3]
product: F[CH:2]1CC[O:1]1.[Cl-:3]
bonds: broken C2–Cl3; formed O1–C2
barrier: 0.60 ± 0.02 eV
reaction energy: -1.28 ± 0.02 eV

reactant: [O-][CH2:1][CH2:2][CH:3](F)[Cl:4]
product: F[CH:3]=[CH2:2].O=[CH2:1].[Cl-:4]
bonds: broken C1–C2, C3–Cl4
barrier: 0.63 ± 0.02 eV
reaction energy: -0.76 ± 0.02 eV

reactant: F[CH:2](Cl)CC[O-:1]
product: F[C-:2](Cl)CC[OH:1]
bonds: broken C2–H3; formed O1–H3
barrier: 0.70 ± 0.02 eV
reaction energy: 0.46 ± 0.02 eV

reactant: Cl[CH:2](CC[O-:1])[F:3]
product: Cl[CH:2]1CC[O:1]1.[F-:3]
bonds: broken C2–F3; formed O1–C2
barrier: 1.25 ± 0.02 eV
reaction energy: 0.10 ± 0.02 eV

reactant: F[CH:3]([CH2:2]C[O-:1])[Cl:4]
product: F/[CH:3]=[CH:2]/C[OH:1].[Cl-:4]
bonds: broken C2–H5, C3–Cl4; formed O1–H5
barrier: 1.32 ± 0.02 eV
reaction energy: -1.59 ± 0.02 eV

reactant: F[CH:3]([CH2:2]C[O-:1])[Cl:4]
product: F/[CH:3]=[CH:2]\C[OH:1].[Cl-:4]
bonds: broken C2–H5, C3–Cl4; formed O1–H5
barrier: 1.42 ± 0.02 eV
reaction energy: -1.22 ± 0.02 eV

reactant: C/[CH:1]=C/[C:2]1(C)CO[CH2:3][O:4]1
product: C[CH2:1]/C=[C:2](/C)CO[CH:3]=[O:4]
bonds: broken C2–O4, C3–H5; formed C1–H5
barrier: 1.94 ± 0.02 eV
reaction energy: -0.66 ± 0.02 eV

reactant: C/C=C/[C:1]1([CH3:2])COC[O:3]1
product: C/C=C/[C:1](COC[OH:3])=[CH2:2]
bonds: broken C1–O3, C2–H4; formed O3–H4
barrier: 2.94 ± 0.02 eV
reaction energy: 0.34 ± 0.02 eV

reactant: C[C:2]1(/C=C/[CH3:1])COC[O:3]1
product: C/[C:2](=C\C=[CH2:1])COC[OH:3]
bonds: broken C1–H4, C2–O3; formed O3–H4
barrier: 3.25 ± 0.02 eV
reaction energy: 0.32 ± 0.02 eV

reactant: C/C=[CH:1]/[C:2]1(C)COC[O:3]1
product: CC=[C:1]=[C:2](C)COC[OH:3]
bonds: broken C1–H4, C2–O3; formed O3–H4
barrier: 3.35 ± 0.02 eV
reaction energy: 0.88 ± 0.02 eV

reactant: C/C=C/C1(C)O[CH2:3][O:2][CH2:1]1
product: C/C=C/C(C)(O[CH:3]=[O:2])[CH3:1]
bonds: broken C1–O2, C3–H4; formed C1–H4
barrier: 3.77 ± 0.09 eV
reaction energy: -0.77 ± 0.02 eV

reactant: CC(N)(CC#[C:2]C)[O-:1]
product: CC1(N)C[C-]=[C:2](C)[O:1]1
bonds: formed O1–C2
barrier: 0.68 ± 0.02 eV
reaction energy: 0.11 ± 0.03 eV

reactant: CC#C[CH2:1][C:2](C)(N)[O-]
product: C[C-]=C=[CH2:1].C[C:2](N)=O
bonds: broken C1–C2
barrier: 0.85 ± 0.02 eV
reaction energy: -0.19 ± 0.02 eV

reactant: CC(N)(CC#C[CH3:2])[O-:1]
product: CC(N)(CC#C[CH2-:2])[OH:1]
bonds: broken C2–H3; formed O1–H3
barrier: 1.14 ± 0.03 eV
reaction energy: 0.27 ± 0.03 eV

reactant: CC#C[CH2:1]C(C)(N)[O-:2]
product: C[C-]=C=[CH:1]C(C)(N)[OH:2]
bonds: broken C1–H3; formed O2–H3
barrier: 1.45 ± 0.02 eV
reaction energy: 0.41 ± 0.02 eV

reactant: CC#CCC(N)([O-:1])[CH3:2]
product: CC#CCC(N)([OH:1])[CH2-:2]
bonds: broken C2–H3; formed O1–H3
barrier: 1.86 ± 0.02 eV
reaction energy: 1.22 ± 0.03 eV

reactant: C1CC12CC[S:3]/[C:2]2=N\[OH:1]
product: C1CC1(CC[SH:3])[C:2]#[N+][O-:1]
bonds: broken O1–H4, C2–S3; formed S3–H4
barrier: 2.41 ± 0.03 eV
reaction energy: 1.38 ± 0.03 eV

reactant: CCC[CH:1](C)[C:2]([SiH3:3])=[S:4]
product: CCC/[C:1](C)=[CH:2]\[S:4][SiH3:3]
bonds: broken C1–H5, C2–Si3; formed C2–H5, Si3–S4
barrier: 1.92 ± 0.02 eV
reaction energy: -0.69 ± 0.02 eV

reactant: CCCC(C)C([SiH3:1])=[S:2]
product: CCCC(C)C(=[SiH2:1])[SH:2]
bonds: broken Si1–H3; formed S2–H3
barrier: 2.30 ± 0.02 eV
reaction energy: 0.89 ± 0.02 eV

reactant: CC(CC[CH3:1])[C:2]([SiH3])=[S:3]
product: C[C@H]1CC[CH2:1][C@@:2]1([SiH3])[SH:3]
bonds: broken C1–H4; formed C1–C2, S3–H4
barrier: 2.57 ± 0.02 eV
reaction energy: -0.57 ± 0.02 eV

reactant: CCC[CH:1](C)C([SiH3])=[S:2]
product: CCC/[C:1](C)=C(\[SiH3])[SH:2]
bonds: broken C1–H3; formed S2–H3
barrier: 2.65 ± 0.02 eV
reaction energy: -0.10 ± 0.02 eV

reactant: CC(CC[CH3:1])[C:2](=S)[SiH3:3]
product: CC(CC[CH2:1][SiH3:3])[CH:2]=S
bonds: broken C1–H4, C2–Si3; formed C1–Si3, C2–H4
barrier: 3.79 ± 0.02 eV
reaction energy: 0.05 ± 0.02 eV

reactant: C=C(CC)[C:1](=O)[S:2][C:3](F)(Cl)[Br:4]
product: C=C(CC)[C:1](=O)[Br:4].F[C:3](Cl)=[S:2]
bonds: broken C1–S2, C3–Br4; formed C1–Br4
barrier: 1.74 ± 0.03 eV
reaction energy: 0.31 ± 0.03 eV

reactant: CCC(=[CH2:1])[C:2](=O)[S:3][C:4](F)(Br)[Cl:5]
product: CCC([CH2:1][Cl:5])=[C:2]=O.F[C:4](Br)=[S:3]
bonds: broken C2–S3, C4–Cl5; formed C1–Cl5
barrier: 2.13 ± 0.03 eV
reaction energy: 0.88 ± 0.03 eV

reactant: CCC(C(SC(F)(Cl)Br)=[O:2])=[CH2:1]
product: CCC1=C(SC(F)(Cl)Br)[O:2][CH2:1]1
bonds: formed C1–O2
barrier: 2.44 ± 0.03 eV
reaction energy: 1.29 ± 0.03 eV